Calculated barriers (electronic energies, gas phase; relative to separate molecules; closed-shell steps only)

CC1O[NH:1]C/C1=C(/Cl)[SH:2]>>CC1O[NH2+:1]C/C1=C(/Cl)[S-:2]
broken S2–H3; formed N1–H3
activation energy 34 ± 1 kcal/mol

CC1ONC/C1=[C:1](\[SH:2])[Cl:3]>>CC1ONCC1=[C:1]=[S:2].[ClH:3]
broken C1–Cl3, S2–H4; formed Cl3–H4
activation energy 51 ± 1 kcal/mol

CC1ONC/[C:1]1=C(/Cl)[SH:2]>>C[C@H]1ONC[C@H:1]1C(Cl)=[S:2]
broken S2–H3; formed C1–H3
activation energy 53 ± 1 kcal/mol

CC1ONC/[C:1]1=C(/Cl)[SH:2]>>C[C@H]1ONC[C@@H:1]1C(Cl)=[S:2]
broken S2–H3; formed C1–H3
activation energy 57 ± 1 kcal/mol

C[CH:1]1/C(=C(\Cl)[SH:3])CN[O:2]1>>C/[CH:1]=C(/CN[OH:2])C(Cl)=[S:3]
broken C1–O2, S3–H4; formed O2–H4
activation energy 61 ± 1 kcal/mol

* * *

C1C([N:2]=[O:1])O[CH:4]=N[CH2:3]1>>C1[C@H]2O[C@@H:4](N=[CH:3]1)[O:1][NH:2]2
broken C3–H5; formed O1–C4, N2–H5
activation energy 35 ± 1 kcal/mol

O=N[CH:1]1[CH2:2][CH2:3]N=C[O:4]1>>C(N=[CH2:3])=[O:4].O=N[CH:1]=[CH2:2]
broken C1–O4, C2–C3
activation energy 53 ± 1 kcal/mol

O=N[CH:1]1CCN=C[O:2]1>>O=[N+]=[CH:1]CC/N=C\[O-:2]
broken C1–O2
activation energy 55 ± 2 kcal/mol

O=[N:1]C1CCN=[CH:2][O:3]1>>O=[N+:1]1C([O-:3])CCN=[CH:2]1
broken C2–O3; formed N1–C2
activation energy 56 ± 1 kcal/mol

O=NC1CCN=[CH:1][O:2]1>>O=NC(CC[N+]#[C-:1])[OH:2]
broken C1–O2, C1–H3; formed O2–H3
activation energy 67 ± 1 kcal/mol

C1=[N:3]CC[CH:2](N=[O:1])[O:4]1>>C([N:3]1CC[CH:2]=N[O:1]1)=[O:4]
broken C2–O4; formed O1–N3
activation energy 69 ± 2 kcal/mol

* * *

CC(C)(C#N)/C(=N/[CH2:2][NH2:3])[OH:1]>>CC(C)(C#N)C(N=[CH2:2])=[O:1].[NH3:3]
broken O1–H4, C2–N3; formed N3–H4
activation energy 20 ± 1 kcal/mol

CC(/C(O)=N/CN)([CH3:1])[C:2]#[N:3]>>CC1(/C(O)=N/CN)[CH2:1][C:2]1=[NH:3]
broken C1–H4; formed C1–C2, N3–H4
activation energy 114 ± 1 kcal/mol

* * *

CC/[CH:1]=C/C(N=O)=[NH:2]>>CC[CH:1]1C=C(N=O)[NH:2]1
formed C1–N2
activation energy 55 ± 1 kcal/mol

O=NC(/C=[CH:2]/C[CH3:1])=[NH:3]>>O=N/C(=C/[CH:2]1C[CH2:1]1)[NH2:3]
broken C1–H4; formed C1–C2, N3–H4
activation energy 74 ± 1 kcal/mol

C[CH2:1]/C=C/C(N=O)=[NH:2]>>C/[CH:1]=C/C=C(/N=O)[NH2:2]
broken C1–H3; formed N2–H3
activation energy 76 ± 1 kcal/mol

* * *

CC1=C([CH3:3])SP1C.CO[C:1]#[C:2]CCl>>CO/[C:1](=[CH:2]/CCl)[CH2:3]C1=C(C)P(C)S1
broken C3–H4; formed C1–C3, C2–H4
activation energy 64 ± 1 kcal/mol

* * *

C[CH:3]1C(=[O:5])[O:4]1.O=C(F)O[C:2]#[N:1]>>C[CH:3]1C(=[O:4])[O:5][C:2](OC(=O)F)=[N:1]1
broken C3–O4; formed N1–C3, C2–O5
activation energy 11 ± 1 kcal/mol

C[CH:3]1C(=[O:5])[O:4]1.N#CO[C:1](F)=[O:2]>>C[C@H:3]1C(=[O:4])[O:5][C@@:1](F)(OC#N)[O:2]1
broken C3–O4; formed C1–O5, O2–C3
activation energy 13 ± 1 kcal/mol